Loss of hydrogen sulfide, calculated reaction energy (gas phase, no zero-point energy; products apart; closed-shell steps only; ±0.6 kcal/mol)

reaction energy in kcal/mol
C=C(C)/C(C)=C(\O)S>>C=C(C)C(C)=C=O.S  12.2
NCC(N)(S)C[SiH3]>>NCC(=[NH2+])C[SiH2-].S  40.7
CO[C@@H]1NCN[C@H]1[C@@H](O)S>>COC1NCN/C1=C/O.S  19.5
CN1CC(CS)C1>>C=C1CN(C)C1.S  23.4
CCC[C@@](C)(O)[C@H](P)S>>CCCC(C)(O)C=P.S  19.6
CC[C@@H](CO)[C@@H](C)S>>C=CC(CC)CO.S  20.3
C[C@@H](S)[C@H]1C[C@]1(C)F>>C/C=C1\CC1(C)F.S  31.3
NCC(N)(S)C[SiH3]>>N/C=C(\N)C[SiH3].S  16.8
CC(C)/C(O)=C/S>>CC(C)C=C=O.S  19.2
CC#CC(S)/N=C(\F)OC>>C=C=C=C/N=C(\F)OC.S  25.2